Computed barriers and reaction energies (electronic energies, gas phase; relative to separate molecules; products apart, ions in contact; closed-shell steps only)

N=CN1CC[CH:1]([NH2:2])[O:3]1>>N=CN(CC[CH:1]=[NH:2])[OH:3]
broken C1–O3, N2–H4; formed O3–H4
barrier 46.5 ± 0.6 kcal/mol, ΔE 11.1 ± 0.6 kcal/mol

N=C[N:1]1[CH2:2][CH2:3][CH:4](N)[O:5]1>>N=C/[N:1]=[CH:2]\[CH3:3].N[CH:4]=[O:5]
broken N1–O5, C2–H6, C3–C4; formed C3–H6
barrier 55.4 ± 2.1 kcal/mol, ΔE -22.5 ± 0.6 kcal/mol

NC1O[N:2](C=[NH:1])[CH2:3][CH2:4]1>>NC(O/[N:2]=C\[NH2:1])[CH:4]=[CH2:3]
broken N2–C3, C4–H5; formed N1–H5
barrier 69.3 ± 0.6 kcal/mol, ΔE 3.3 ± 0.6 kcal/mol

N=[CH:1][N:2]1CCC(N)[O:3]1>>N=[C:1]=[N:2]CCC(N)[OH:3]
broken C1–H4, N2–O3; formed O3–H4
barrier 70.1 ± 2.1 kcal/mol, ΔE -27.6 ± 0.6 kcal/mol

* * *

C[NH:1][C:2](C)(CCP)[OH:3]>>C[C:2](CCP)=[O:3].C[NH2:1]
broken N1–C2, O3–H4; formed N1–H4
barrier 38.9 ± 0.6 kcal/mol, ΔE 9.2 ± 0.6 kcal/mol

C[NH:1][C:2](C)(CCP)[OH:3]>>C/[N:1]=[C:2](/C)CCP.[OH2:3]
broken N1–H4, C2–O3; formed O3–H4
barrier 50.5 ± 0.6 kcal/mol, ΔE 11.2 ± 0.6 kcal/mol

C[NH:1][C:2](C)(CCP)[OH:3]>>C/[N:1]=[C:2](\C)CCP.[OH2:3]
broken N1–H4, C2–O3; formed O3–H4
barrier 51.5 ± 0.6 kcal/mol, ΔE 10.7 ± 0.6 kcal/mol

CN[C:1](C)([OH:2])[CH2:3]CP>>CN/[C:1](C)=[CH:3]/CP.[OH2:2]
broken C1–O2, C3–H4; formed O2–H4
barrier 54.3 ± 0.6 kcal/mol, ΔE 13.0 ± 0.6 kcal/mol

CN[C:1](CCP)([CH3:2])[OH:3]>>CN[C:1](CCP)=[O:3].[CH4:2]
broken C1–C2, O3–H4; formed C2–H4
barrier 74.2 ± 0.6 kcal/mol, ΔE -8.0 ± 0.6 kcal/mol

CN[C:1](C)([OH:2])[CH2:3]CP>>CN[C:1](C)=[O:2].PC[CH3:3]
broken C1–C3, O2–H4; formed C3–H4
barrier 74.9 ± 0.6 kcal/mol, ΔE -5.2 ± 0.6 kcal/mol

* * *

C[SiH2]C1=C[CH2:1][CH2:2][O:3]1>>C[SiH2]C(/C=[CH:1]\[CH3:2])=[O:3]
broken C1–H4, C2–O3; formed C2–H4
barrier 67.9 ± 0.5 kcal/mol, ΔE 4.1 ± 0.5 kcal/mol

C[SiH2]C1=C[CH2:1]C[O:2]1>>C[SiH2]C1=C[CH-:1]C[OH+:2]1
broken C1–H3; formed O2–H3
barrier 80.0 ± 0.5 kcal/mol, ΔE 70.0 ± 0.5 kcal/mol

C[SiH2][C:1]1=CC[CH2:2][O:3]1>>C[SiH2]/[CH:1]=C/C[CH:2]=[O:3]
broken C1–O3, C2–H4; formed C1–H4
barrier 91.6 ± 2.1 kcal/mol, ΔE 1.8 ± 0.5 kcal/mol

* * *

C[CH:1](C(=S)C(=O)NO)[O:2]N>>C/[CH:1]=C(/[S-])C(=O)NO.[NH2+]=[O:2]
broken C1–O2
barrier 21.7 ± 0.7 kcal/mol, ΔE 21.3 ± 0.7 kcal/mol

CC(O[NH2:1])C(=S)[C:2](NO)=[O:3]>>C[C@H]1O[NH:1][C@:2](NO)([OH:3])C1=S
broken N1–H4; formed N1–C2, O3–H4
barrier 43.8 ± 0.8 kcal/mol, ΔE 5.6 ± 0.8 kcal/mol

C[CH:1](O[NH2:2])C(C(=O)NO)=[S:3]>>C/[C:1](O[NH2:2])=C(\C(=O)NO)[SH:3]
broken C1–H4, N2–H5; formed N2–H4, S3–H5
barrier 46.3 ± 0.7 kcal/mol, ΔE -1.1 ± 0.7 kcal/mol

* * *

C=CS[N:2]1C[O:3]1.O=C1CS[CH:1]1O>>C=C/[S+]=[N:2]/C[OH:3].[O-]C1=[C:1](O)SC1
broken C1–H4, N2–O3; formed H4–O3
barrier 22.1 ± 2.2 kcal/mol, ΔE -15.9 ± 2.2 kcal/mol

C1ON1S[CH:5]=[CH2:4].O=C1C[S:1][CH:2]1[OH:3]>>O=C(C[S:1][CH:5](SN1CO1)[CH3:4])[CH:2]=[O:3]
broken S1–C2, O3–H6; formed S1–C5, H6–C4
barrier 41.7 ± 0.8 kcal/mol, ΔE -24.5 ± 0.8 kcal/mol

* * *

C[CH:1]1OCC(=O)[N:3]=[CH:2]1>>C[C:1]12OCC(=O)[N:3]1[CH2:2]2
broken C1–H4; formed C1–N3, C2–H4
barrier 44.1 ± 0.6 kcal/mol, ΔE 11.1 ± 0.6 kcal/mol

O=C1C[O:3][CH:2]([CH3:1])C=N1>>O=C(C[OH:3])/N=C\[CH:2]=[CH2:1]
broken C1–H4, C2–O3; formed O3–H4
barrier 70.2 ± 0.6 kcal/mol, ΔE 8.0 ± 0.6 kcal/mol

CC1C=NC(=[O:1])[CH2:2]O1>>CC1C=NC([OH:1])=[CH:2]O1
broken C2–H3; formed O1–H3
barrier 73.5 ± 0.6 kcal/mol, ΔE 9.3 ± 0.6 kcal/mol

C[CH:1]1C=NC(=[O:2])CO1>>C[C:1]1=CN=C([OH:2])CO1
broken C1–H3; formed O2–H3
barrier 76.3 ± 0.6 kcal/mol, ΔE -4.7 ± 0.6 kcal/mol

O=[C:3]1COC([CH3:1])C=[N:2]1>>O=[C:3]1COC(C=[NH:2])[CH2:1]1
broken C1–H4, N2–C3; formed C1–C3, N2–H4
barrier 96.9 ± 0.6 kcal/mol, ΔE 2.7 ± 0.6 kcal/mol

* * *

C/[C:1](O[BH3-:2])=[O+]/CCC#N>>C[CH:1](OCCC#N)O[BH2:2]
broken B2–H3; formed C1–H3
barrier 14.7 ± 0.6 kcal/mol, ΔE -22.8 ± 0.6 kcal/mol

* * *

ON1CC[N:1](N=[C:2]=S)[S:3][CH2:4]1>>ON(CC/[N:1]=N\[CH:2]=S)[CH:4]=[S:3]
broken N1–S3, C4–H5; formed C2–H5
barrier 49.9 ± 0.7 kcal/mol, ΔE 9.7 ± 0.7 kcal/mol

S=C=NN1CC[N:2]([OH:1])[CH2:4][S:3]1>>S=C=NN1CC[N:2]([CH2:4][OH:1])[S:3]1
broken O1–N2, S3–C4; formed O1–C4, N2–S3
barrier 63.9 ± 0.7 kcal/mol, ΔE -23.6 ± 0.7 kcal/mol

S=C=NN1CC[N:2]([OH:1])[CH2:3]S1>>S=C=NN1CC[N:2]=[CH:3]S1.[OH2:1]
broken O1–N2, C3–H4; formed O1–H4
barrier 64.3 ± 0.7 kcal/mol, ΔE -24.9 ± 0.7 kcal/mol

O[N:1]1CCN(N=C=S)S[CH2:2]1>>O[N-:1]CCN(N=C=S)[S+]=[CH2:2]
broken N1–C2
barrier 70.8 ± 2.1 kcal/mol, ΔE 62.4 ± 2.1 kcal/mol

S=C=NN1CC[N:2]([OH:1])[CH2:3]S1>>S=C=NN(CC[N:2]=[O:1])S[CH3:3]
broken O1–H4, N2–C3; formed C3–H4
barrier 108.7 ± 0.7 kcal/mol, ΔE 19.6 ± 0.7 kcal/mol

S=C=NN1C[CH2:3][N:2]([OH:1])CS1>>S=C=NN(C[CH3:3])SC[N:2]=[O:1]
broken O1–H4, N2–C3; formed C3–H4
barrier 111.9 ± 0.7 kcal/mol, ΔE 17.9 ± 0.7 kcal/mol